Isomers by computed energy, kcal/mol (gas phase, electronic energies; best shapes found; ±0.6 kcal/mol)

| isomer | energy |
|---|---|
| COC(C=N)SC(N)=O | 0.0 |
| COC1CNNC(=O)S1 | 13.9 |
| COC(C=N)SC(=N)O | 15.3 |
| COC(=S)CNNC=O | 22.4 |
| COC1CNN=C(O)S1 | 22.6 |
| CO/C=C/NNC(=O)S | 31.1 |
| CO/C=C/NNC(O)=S | 32.1 |
| COC(S)CNN=C=O | 32.5 |
| CO[C@H]1CN2N[C@]2(O)S1 | 42.2 |

---

| isomer | energy |
|---|---|
| C[C@H]1NC(=S)[C@@H]1CF | 0.0 |
| C/C=C/C(=N)SCF | 6.5 |
| C/C=C\C(=N)SCF | 8.9 |
| C=CCC(=N)SCF | 10.1 |
| CC1C=C(SCF)N1 | 27.2 |
| C[C-]1CC(SCF)=[NH+]1 | 55.2 |

---

| isomer | energy |
|---|---|
| CN/C=C(/C)Cl | 0.0 |
| C=C(Cl)CNC | 6.9 |
| CN1CC1(C)Cl | 14.8 |

---

| isomer | energy |
|---|---|
| CCN(S)C#N | 0.0 |
| N=C1CCN1S | 3.7 |
| N=C1CC[SH]=N1 | 13.9 |
| NC1=CCN1S | 19.1 |

---

| isomer | energy |
|---|---|
| CN/C(F)=C(/S)C#N | 0.0 |
| C/N=C(\F)C(S)=C=N | 18.7 |
| CN/C(F)=C(\[S-])C#[NH+] | 27.5 |

---

| isomer | energy |
|---|---|
| C[C@H]1CB([C@@H](C)[SiH3])C(=N)CO1 | 0.0 |
| C=C[SiH2][C@]1(N)BC[C@H](C)OC1 | 11.2 |
| C[C@H]1CB[C@@]2(CO1)N[C@@H](C)[SiH2]2 | 15.4 |
| C=C[SiH2]C(=[NH2+])[BH-]1COC(C)C1 | 20.1 |
| C=COCC(N)(BC)[SiH2]C=C | 28.9 |
| C=C[SiH2][C@]1(N)[BH-]=C[C@H](C)[OH+]C1 | 62.3 |